Computed reactant, transition state and product (gas phase, no zero-point energy; machine-learned potential, ±0.6 kcal/mol)

CC(C)(C)/C=N\C[SiH3] → [CH2-]/[N+]([SiH3])=C\C(C)(C)C ([1,2] shift of a group)

Start (Å)
C 1.036 -0.043 0.742
N 1.744 -0.404 -0.253
C 1.274 -0.351 -1.622
C -0.367 0.549 0.840
C -1.424 -0.357 0.203
C -0.693 0.679 2.329
C -0.405 1.949 0.217
Si 1.028 -2.114 -2.235
H 1.532 -0.165 1.706
H 0.378 0.247 -1.798
H 2.077 0.074 -2.228
H -1.314 -0.441 -0.875
H -2.417 0.047 0.404
H -1.377 -1.362 0.624
H -1.687 1.107 2.463
H 0.026 1.326 2.832
H -0.672 -0.296 2.818
H 0.330 2.600 0.691
H -1.393 2.389 0.363
H -0.197 1.934 -0.851
H 2.301 -2.853 -2.167
H 0.018 -2.803 -1.408
H 0.559 -2.077 -3.637

Saddle point (Å), 30.8 kcal/mol above the start
C 0.845 -0.309 0.309
N 1.315 -0.340 -0.903
C 0.716 0.044 -2.119
C -0.344 0.466 0.820
C -1.641 -0.101 0.228
C -0.389 0.294 2.338
C -0.209 1.956 0.490
Si 1.236 -1.953 -1.858
H 1.374 -0.949 1.009
H -0.194 0.630 -2.117
H 1.456 0.339 -2.855
H -1.683 0.003 -0.854
H -2.496 0.430 0.652
H -1.744 -1.159 0.467
H -1.238 0.836 2.753
H 0.521 0.675 2.802
H -0.494 -0.758 2.604
H 0.674 2.375 0.973
H -1.084 2.493 0.857
H -0.126 2.136 -0.580
H 2.085 -2.767 -0.938
H -0.109 -2.557 -1.750
H 1.888 -2.148 -3.173

Product (Å), 19.2 kcal/mol from the start
C 0.516 -0.532 0.145
N 0.812 -0.591 -1.165
C 0.367 0.134 -2.212
C -0.437 0.439 0.780
C -1.861 0.254 0.238
C -0.455 0.144 2.278
C 0.029 1.888 0.584
Si 1.702 -2.054 -1.642
H 1.039 -1.246 0.764
H -0.329 0.940 -2.076
H 0.799 -0.070 -3.176
H -1.912 0.355 -0.845
H -2.530 0.996 0.678
H -2.233 -0.738 0.496
H -1.138 0.823 2.789
H 0.539 0.269 2.710
H -0.785 -0.878 2.468
H 1.003 2.035 1.049
H -0.681 2.572 1.053
H 0.117 2.163 -0.465
H 2.595 -2.412 -0.531
H 0.735 -3.128 -1.907
H 2.467 -1.727 -2.853

Bond lengths, start to saddle to product (Å; atoms in order): C3–Si8 1.88, 2.08, 2.63; N2–Si8 2.71, 1.88, 1.78